N#CC1CS1 with 6 partners: lowest calculated barriers found (gas phase, electronic energies; relative to separate molecules; ±2 kJ/mol)

| partner | products | barrier (kJ/mol) | reaction energy (kJ/mol) |
|---|---|---|---|
| hydroxyborane | OB/N=C/C1CS1 | 92 | -143 |
| methyl vinyl ether | COC(C)N=C=C1CS1 | 178 | 49 |
| methylborane | CB/N=C\C1CS1 | 20 | -181 |
| nitric acid | N=C(O[N+](=O)[O-])C1CS1 | 83 | -18 |
| dimethylamine | CN(C)C(=N)C1CS1 | 176 | -71 |
| methanethiol | CSC(=N)C1CS1 | 201 | -62 |